Calculated reactions, lowest barriers found (gas phase, no zero-point energy; relative to separate molecules; ±0.7 kcal/mol)

**C=C=Cc1ccc(N)cc1.c1cc[nH]c1**
- C=C[C@H](c1ccc(N)cc1)[C@H]1C=CN=C1: Ea = 44 kcal/mol, reaction energy -14 kcal/mol
**Br.C=C=Cc1ccco1**
- C=C/C=C1/OC=CC1Br: Ea = 14 kcal/mol, reaction energy -18 kcal/mol
- C=C=CC1(Br)C=CCO1: Ea = 18 kcal/mol, reaction energy 0 kcal/mol
- C=C(Br)/C=C1\CC=CO1: Ea = 20 kcal/mol, reaction energy -15 kcal/mol
- C=C=CC1(Br)CC=CO1: Ea = 25 kcal/mol, reaction energy 0 kcal/mol
- C=C=C[C@H]1C=C[C@H](Br)O1: Ea = 26 kcal/mol, reaction energy 0 kcal/mol
- C=C=CC1=CCC(Br)O1: Ea = 32 kcal/mol, reaction energy -5 kcal/mol
- C=C=C[C@H]1OC=C[C@@H]1Br: Ea = 32 kcal/mol, reaction energy 0 kcal/mol
- C/C(Br)=C/c1ccco1: Ea = 34 kcal/mol, reaction energy -34 kcal/mol
**C=NCN(N)S.N#C[SiH](O)F**
- NN(S)/C=N/C/N=C/[SiH](O)F: Ea = 38 kcal/mol, reaction energy -5 kcal/mol
- C=NC/N=C(\N(N)S)[SiH](O)F: Ea = 50 kcal/mol, reaction energy -1 kcal/mol